Computed reactant, transition state and product (gas phase, electronic energies; machine-learned potential, ±0.7 kcal/mol)

COC(=C=C(N)NN)C(C)C → CO/C(=C/C(N)=N/N)C(C)C ([1,3] hydrogen shift)

26
reactant, positions in Å
C -2.40 -1.66 -0.21
O -2.09 -0.43 -0.83
C -0.86 0.09 -0.52
C 0.01 -0.51 0.28
C 0.96 -1.04 1.00
N 1.25 -0.71 2.34
N 1.83 -2.04 0.51
N 3.23 -1.71 0.51
C -0.66 1.42 -1.19
C 0.78 1.89 -1.13
C -1.60 2.46 -0.58
H -3.39 -1.94 -0.56
H -2.40 -1.56 0.88
H -1.67 -2.43 -0.48
H 0.56 -0.08 2.73
H 1.36 -1.53 2.91
H 1.57 -2.27 -0.44
H 3.34 -0.71 0.40
H 3.59 -1.94 1.43
H -0.95 1.27 -2.24
H 1.10 2.02 -0.09
H 0.89 2.84 -1.64
H 1.45 1.17 -1.59
H -2.64 2.11 -0.61
H -1.33 2.64 0.46
H -1.54 3.40 -1.13

26
transition state, 40 kcal/mol above the reactant
C -2.33 -1.95 -0.84
O -1.98 -0.61 -1.17
C -0.86 -0.11 -0.56
C -0.06 -0.89 0.16
C 1.11 -0.73 0.93
N 1.60 0.27 1.72
N 1.76 -1.89 0.78
N 3.16 -1.95 0.84
C -0.75 1.35 -0.95
C 0.66 1.90 -0.96
C -1.68 2.20 -0.08
H -3.27 -2.14 -1.33
H -2.42 -2.07 0.24
H -1.56 -2.64 -1.19
H 0.96 1.02 1.90
H 2.09 -0.03 2.55
H 0.76 -2.15 0.01
H 3.56 -1.03 0.96
H 3.44 -2.55 1.61
H -1.14 1.39 -1.97
H 1.06 2.04 0.05
H 0.68 2.87 -1.45
H 1.34 1.23 -1.49
H -2.70 1.82 -0.11
H -1.35 2.19 0.96
H -1.68 3.24 -0.42

26
product, -25 kcal/mol relative to the reactant
C -2.70 -1.73 -0.84
O -2.05 -0.53 -1.21
C -0.86 -0.25 -0.61
C -0.27 -1.07 0.27
C 0.99 -0.78 0.98
N 0.92 0.07 2.07
N 2.06 -1.40 0.65
N 3.17 -1.05 1.47
C -0.39 1.09 -1.12
C 1.12 1.29 -1.17
C -1.07 2.22 -0.34
H -3.63 -1.76 -1.40
H -2.91 -1.75 0.23
H -2.09 -2.60 -1.10
H 0.12 0.67 2.08
H 1.79 0.54 2.28
H -0.73 -2.02 0.50
H 2.95 -1.26 2.44
H 3.93 -1.65 1.20
H -0.77 1.13 -2.14
H 1.56 1.39 -0.18
H 1.34 2.20 -1.72
H 1.61 0.46 -1.67
H -2.15 2.08 -0.30
H -0.69 2.28 0.68
H -0.88 3.18 -0.82

Changing bonds at start, saddle and product (Å; atoms numbered as listed): N7-H17 1.01, 1.29, 2.86; C4-H17 2.47, 1.51, 1.08


C=C[C@@](C)(F)[C@@H]1C[C@H]1CC → C=C=C(C)[C@@H]1C[C@H]1CC.F (loss of hydrogen fluoride)

25
reactant, positions in Å
C 2.57 0.55 0.91
C 1.65 1.02 1.76
C 0.17 1.04 1.51
C -0.53 0.06 2.43
F -0.27 2.32 1.91
C -0.18 0.91 0.05
C -1.58 0.59 -0.41
C -0.47 -0.41 -0.61
C 0.04 -0.68 -2.00
C -0.83 -1.69 -2.74
H 2.30 0.15 -0.06
H 3.61 0.54 1.18
H 1.94 1.40 2.72
H -1.61 0.15 2.35
H -0.24 -0.97 2.21
H -0.25 0.28 3.46
H 0.35 1.63 -0.56
H -1.94 1.12 -1.28
H -2.33 0.38 0.34
H -0.50 -1.27 0.04
H 1.07 -1.04 -1.95
H 0.07 0.26 -2.55
H -0.46 -1.87 -3.75
H -1.86 -1.33 -2.82
H -0.85 -2.64 -2.21

25
transition state, 66 kcal/mol above the reactant
C 2.97 0.41 1.53
C 1.75 0.90 1.70
C 0.44 0.50 1.34
C -0.34 -0.32 2.29
F 0.01 2.41 2.36
C -0.04 0.81 0.01
C -1.50 0.79 -0.36
C -0.67 -0.37 -0.76
C -0.23 -0.57 -2.19
C -1.21 -1.45 -2.96
H 3.14 -0.53 1.03
H 3.83 0.94 1.90
H 1.23 1.92 2.21
H -1.42 -0.20 2.18
H -0.08 -1.37 2.12
H -0.06 -0.06 3.31
H 0.61 1.45 -0.57
H -1.78 1.50 -1.13
H -2.21 0.68 0.45
H -0.80 -1.28 -0.19
H 0.76 -1.01 -2.21
H -0.16 0.41 -2.67
H -0.89 -1.57 -3.99
H -2.21 -1.02 -2.96
H -1.27 -2.44 -2.51

25
product, 19 kcal/mol relative to the reactant
C 3.06 1.07 1.96
C 1.87 0.65 1.62
C 0.68 0.21 1.27
C -0.18 -0.53 2.26
F 0.04 3.01 2.40
C 0.18 0.45 -0.11
C -1.29 0.62 -0.39
C -0.58 -0.61 -0.86
C -0.32 -0.80 -2.33
C -1.50 -1.44 -3.05
H 3.93 0.45 1.82
H 3.20 2.06 2.39
H 0.46 2.24 2.08
H -1.11 0.02 2.45
H -0.45 -1.52 1.88
H 0.34 -0.66 3.20
H 0.84 1.05 -0.72
H -1.57 1.35 -1.13
H -1.98 0.53 0.44
H -0.80 -1.52 -0.32
H 0.58 -1.42 -2.47
H -0.10 0.17 -2.78
H -1.30 -1.57 -4.11
H -2.40 -0.83 -2.94
H -1.72 -2.43 -2.63

Bond lengths, start to saddle to product (Å; atoms in order): C2-H13 1.08, 1.25, 2.18; C3-F5 1.41, 2.21, 3.08; F5-H13 2.52, 1.32, 0.93


COC(=O)/C=C/P → COC(=O)C1CP1

14
reactant, positions in Å
C -0.77 -0.26 0.18
C -1.57 0.73 0.57
P -3.35 0.49 0.86
C 0.68 -0.00 -0.02
O 1.22 1.06 0.15
O 1.32 -1.11 -0.43
C 2.71 -0.92 -0.67
H -1.12 -1.27 -0.01
H -1.12 1.69 0.76
H -3.66 1.84 1.13
H -3.76 0.59 -0.49
H 3.22 -0.61 0.24
H 3.09 -1.89 -1.00
H 2.86 -0.17 -1.43

14
transition state, 45 kcal/mol above the reactant
C -0.86 -0.32 0.09
C -1.74 0.72 0.51
P -3.36 0.41 1.32
C 0.55 -0.03 -0.10
O 1.07 1.05 0.07
O 1.22 -1.13 -0.51
C 2.62 -0.91 -0.72
H -1.22 -1.32 -0.12
H -1.25 1.67 0.69
H -3.70 1.79 1.31
H -2.49 0.85 -0.36
H 3.09 -0.58 0.21
H 3.02 -1.87 -1.03
H 2.78 -0.16 -1.48

14
product, -6 kcal/mol relative to the reactant
C -1.04 0.18 -0.22
C -1.60 1.56 -0.22
P -2.04 0.62 1.30
C 0.41 0.04 0.04
O 1.10 0.89 0.55
O 0.86 -1.16 -0.35
C 2.26 -1.36 -0.09
H -1.47 -0.56 -0.88
H -0.88 2.35 -0.06
H -3.25 0.09 0.78
H -2.38 1.78 -0.93
H 2.46 -1.28 0.98
H 2.47 -2.36 -0.45
H 2.85 -0.63 -0.62

Changing bonds at start, saddle and product (Å; atoms numbered as listed): P3-H11 1.41, 1.94, 2.54; C1-P3 2.78, 2.88, 1.87; C2-H11 2.44, 1.15, 1.08